Substituent effects on [R]C1C2CCCC12, computed (electronic energies, gas phase; closed-shell steps only; lowest routes found)

R = cyano: N#C[C@@H]1[C@H]2CCC[C@@H]12 → N#CCC1=CCCC1

barrier, reaction energy (kcal/mol)
- dihydroxyboryl  59.7 ± 2.1  -12.9 ± 0.6
- silyl  61.9 ± 2.1  -10.5 ± 0.5
- cyano  63.1 ± 0.6  -6.0 ± 0.6
- dimethylphosphino  63.6 ± 2.1  -10.2 ± 0.6
- bromo  66.8 ± 0.5  -12.7 ± 0.5
- methoxymethyl  68.9 ± 2.0  -7.3 ± 0.4
- chloromethyl  69.6 ± 2.1  -6.1 ± 0.6
- methyl  73.2 ± 2.0  -7.3 ± 0.3